Easiest reactions found, calculated (gas phase, no zero-point energy; reactants and products apart; closed-shell steps only)

reaction, reaction energy, barrier (kcal/mol)
CSC(C)OC(=N)CC1=CC1>>CC=O.CS.N#CCC1=CC1  25.2 ± 0.8  50.7 ± 0.8
CSC(C)OC(=N)CC1=CC1>>CSC(C)O.N#CCC1=CC1  10.5 ± 0.8  66.7 ± 0.8
CSC(C)OC(=N)CC1=CC1>>CSC(C)O.N=C=CC1=CC1  32.7 ± 0.8  79.4 ± 0.8
CSC(C)OC(=N)CC1=CC1>>C=C1C=C1.CSC(C)OC=N  32.4 ± 0.8  85.7 ± 0.8
CSC(C)OC(=N)CC1=CC1>>CC1=CC1.CSC(C)OC#N  25.1 ± 0.8  107.6 ± 0.8
CC/C(S)=C(/N)OC>>CCC(S)C(=N)OC  -10.7 ± 0.6  37.4 ± 0.6
CC/C(S)=C(/N)OC>>CCC(C)(S)C(N)=O  -35.4 ± 0.6  49.5 ± 2.1
CC/C(S)=C(/N)OC>>CCC(=S)C(=N)OC.[H][H]  21.6 ± 0.6  59.0 ± 0.6
CC1=C(C)/C(=N/O)CC1>>CC/C(C)=C(/C)C#[N+][O-]  31.5 ± 0.6  79.3 ± 0.6
CC1=C(C)/C(=N/O)CC1>>CC1=C(C)C(N=O)CC1  22.6 ± 0.6  86.2 ± 0.7
CC1=C(C)/C(=N/O)CC1>>CC1=C(N=O)CCC1C  20.5 ± 0.6  94.5 ± 0.6
CC1=C(C)/C(=N/O)CC1>>C/C=C(/C)C(C)=C=NO  41.4 ± 0.6  108.8 ± 0.7
CCNCC(=C=C=CO)CC>>C=C(C=C=CO)CC.CC=N  3.4 ± 0.8  56.5 ± 0.8
C#COC(S)/C(C)=C/C>>C/C(=C/S)C(C)C=C=O  -40.4 ± 0.6  16.0 ± 0.6
C#COC(S)/C(C)=C/C>>C/C=C(\C)C=S.C=C=O  -25.5 ± 0.6  20.8 ± 0.6
C#COC(S)/C(C)=C/C>>C#CO.C/C=C(\C)C=S  8.1 ± 0.6  37.3 ± 0.6
C=CC(=C)ON.Cn1[nH][nH]cco1>>C/C(=C\Cn1ccon(C)[nH]1)ON  -18.7 ± 0.9  35.0 ± 0.9
C=CC(=C)ON.Cn1[nH][nH]cco1>>C/C(=C/Cc1con(C)[nH][nH]1)ON  -23.3 ± 0.9  70.9 ± 0.9